Lowest calculated barriers found (electronic energies, gas phase; products apart; closed-shell steps only; machine-learned potential)

reactant: C/C=C1\N=C(N)OCC1(N)Cl
product: C/C=C1\N=C(N)OCC1=N.Cl
barrier: 20 ± 1 kcal/mol
reaction energy: +15 ± 1 kcal/mol

reactant: C/C=C1\N=C(N)OCC1(N)Cl
product: C/C=C1\NC(=N)OCC1(N)Cl
barrier: 48 ± 1 kcal/mol
reaction energy: +6 ± 1 kcal/mol

reactant: C/C=C1\N=C(N)OCC1(N)Cl
product: CCC1(Cl)N=C(N)OCC1=N
barrier: 57 ± 1 kcal/mol
reaction energy: +3 ± 1 kcal/mol

reactant: C/C=C1\N=C(N)OCC1(N)Cl
product: C/C=C(\N=C=N)C(N)(Cl)CO
barrier: 64 ± 1 kcal/mol
reaction energy: +24 ± 1 kcal/mol

reactant: C=C/N=C\CC(C)C
product: C/C=N\C=C\C(C)C
barrier: 40 ± 1 kcal/mol
reaction energy: -2 ± 1 kcal/mol

reactant: C=C/N=C\CC(C)C
product: CC(C)CC1CC=N1
barrier: 43 ± 1 kcal/mol
reaction energy: +4 ± 1 kcal/mol

reactant: C=C/N=C\CC(C)C
product: C=CC.C=CNC=C
barrier: 64 ± 1 kcal/mol
reaction energy: +25 ± 1 kcal/mol

reactant: C=C/N=C\CC(C)C
product: CC1N=CCC1(C)C
barrier: 86 ± 1 kcal/mol
reaction energy: -22 ± 1 kcal/mol

reactant: CCN(CCCl)C(C)C
product: CC[NH+](C[CH-]Cl)C(C)C
barrier: 61 ± 1 kcal/mol
reaction energy: +55 ± 1 kcal/mol

reactant: C/C=C\NCC
product: C=C.CCC=N
barrier: 58 ± 1 kcal/mol
reaction energy: +18 ± 1 kcal/mol

reactant: C/C=C\NCC
product: C.C=N/C=C\C
barrier: 84 ± 2 kcal/mol
reaction energy: +16 ± 1 kcal/mol